Calculated reaction energies (gas phase, no zero-point energy; relative to separate molecules; ±0.5 kcal/mol)

reactant: FC(F)[CH:2]1C[NH:1]1.[SH2:3]
product: FC(F)[CH:2](C[NH2:1])[SH:3]
bonds: broken N1-C2, S3-H4; formed N1-H4, C2-S3
reaction energy: -32 kcal/mol

reactant: FC(F)[CH:2]1N[CH2:1]1.[SH2:3]
product: FC(F)[CH2:2]N[CH2:1][SH:3]
bonds: broken C1-C2, S3-H4; formed C1-S3, C2-H4
reaction energy: -26 kcal/mol